Partners for N#Cc1ccc(CC=O)cc1: lowest computed barriers found (gas phase, electronic energies; relative to separate molecules; ±0.9 kcal/mol)

dimethylamine: CN(C)C(O)Cc1ccc(C#N)cc1, barrier 22.9 kcal/mol, ΔE -16.9 kcal/mol
hydrogen fluoride: N#Cc1ccc(CC(O)F)cc1, barrier 32.8 kcal/mol, ΔE -13.0 kcal/mol
1,3-butadiene: C=CC(C)O/C=C\c1ccc(C#N)cc1, barrier 33.9 kcal/mol, ΔE -10.4 kcal/mol
hydrogen cyanide: N#CC1=C[C@H]2N=C[C@@H]1C=C2CC=O, barrier 43.8 kcal/mol, ΔE 20.4 kcal/mol
hydrogen sulfide: N=C(S)c1ccc(CC=O)cc1, barrier 48.6 kcal/mol, ΔE -5.3 kcal/mol